Easiest reactions found, calculated (gas phase, electronic energies; relative to the pair in contact; products in contact; ±0.03 eV)

Reactions of CCC(C)=C=O.O=P([O-])(O)O

| product | barrier (eV) | reaction energy (eV) | kind |
|---|---|---|---|
| CC/C(C)=C(/O)OP(=O)([O-])O | 1.46 | -0.72 | addition |
| CCC(C)([C]O)OP(=O)([O-])O | 1.56 | 1.25 | addition |
| CCC(C)(C=O)OP(=O)([O-])O | 2.16 | -0.53 | addition |
| C=C.CC=C=O.O=P([O-])(O)O | 3.14 | 0.90 | loss of ethylene |
| CC#C[O-].CCOP(=O)(O)O | 3.93 | 2.06 | substitution at carbon |

---

Reactions of O=C=CCO.[F-]

| product | barrier (eV) | reaction energy (eV) | kind |
|---|---|---|---|
| [O-]/C(F)=C\CO | 0.62 | -0.58 | addition |
| O=[C-]C(F)CO | 1.82 | 1.61 | addition |

---

Reactions of COC(C)=C=O.[NH4+]

| product | barrier (eV) | reaction energy (eV) | kind |
|---|---|---|---|
| COC(C)C#[O+].N | 0.66 | 0.29 | hydrogen transfer between molecules |